Computed reactions and their energies (electronic energies, gas phase; reactants and products apart)

{
 "reactant": "C=CC(=C)C.N=Cc1ccc(F)cc1",
 "reactions_kcal_mol": [
  {
   "product": "C=C(C)[C@@H]1C[C@H]2C=C(F)[C@@H]1C=C2C=N",
   "reaction_energy": 4.2,
   "error": 1.0,
   "type": "[4+2] cycloaddition"
  },
  {
   "product": "CC1=CC[C@@]2(F)C=CC(C=N)=C[C@H]2C1",
   "reaction_energy": -11.4,
   "error": 1.0,
   "type": "[4+2] cycloaddition"
  },
  {
   "product": "C=C[C@@]1(C)C[C@@H]2C=C(F)C=CC2=CN1",
   "reaction_energy": -6.1,
   "error": 1.0,
   "type": "[4+2] cycloaddition"
  },
  {
   "product": "C=C(C)[C@@H]1C[C@H]2C=C(F)C=CC2=CN1",
   "reaction_energy": -5.8,
   "error": 1.0,
   "type": "[4+2] cycloaddition"
  }
 ]
}


{
 "reactant": "CS.N=CC(N)=O",
 "reactions_kcal_mol": [
  {
   "product": "CSC(N)C(N)=O",
   "reaction_energy": -20.0,
   "error": 0.5,
   "type": "addition"
  },
  {
   "product": "CSN/C=C(/N)O",
   "reaction_energy": 12.2,
   "error": 0.5,
   "type": "addition"
  },
  {
   "product": "CSC(N)(O)C=N",
   "reaction_energy": 0.0,
   "error": 0.5,
   "type": "addition"
  },
  {
   "product": "N/C(O)=C/NCS",
   "reaction_energy": 8.4,
   "error": 0.5,
   "type": "addition"
  }
 ]
}


{
 "reactant": "CC12CCP(C1)C(=O)N2",
 "reactions_kcal_mol": [
  {
   "product": "CC12CCP(C1)C(O)=N2",
   "reaction_energy": 10.1,
   "error": 0.6,
   "type": "[1,3] hydrogen shift"
  },
  {
   "product": "CC1=CCP(C(=N)O)C1",
   "reaction_energy": 22.2,
   "error": 0.6
  },
  {
   "product": "CC1=CCP(C(N)=O)C1",
   "reaction_energy": 8.8,
   "error": 0.6
  },
  {
   "product": "CC1=CP(C(N)=O)CC1",
   "reaction_energy": 8.9,
   "error": 0.6
  },
  {
   "product": "CC1=CP(C(=N)O)CC1",
   "reaction_energy": 22.2,
   "error": 0.6
  },
  {
   "product": "CC1(N=C=O)CCPC1",
   "reaction_energy": 10.4,
   "error": 0.6
  },
  {
   "product": "CCP1CC(C)=NC1=O",
   "reaction_energy": 15.5,
   "error": 0.6
  },
  {
   "product": "CC1=NC(=O)P(C)CC1",
   "reaction_energy": 17.1,
   "error": 0.6
  },
  {
   "product": "C.O=C1N=C2CCP1C2",
   "reaction_energy": 63.0,
   "error": 0.6,
   "type": "loss of methane"
  }
 ]
}